Computed activation energies (electronic energies, gas phase; closed-shell steps only)

reactant: FC1CN[C:1]2(C[CH2:2]2)[CH2:3]O1
product: FC1CN[C:1](C[CH3:2])=[CH:3]O1
bonds: broken C1-C2, C3-H4; formed C2-H4
barrier: 63.2 ± 2.1 kcal/mol

reactant: C1CC12NC[CH:2]([F:1])[O:4][CH2:3]2
product: C1CC1(NC[CH:2]=[O:4])[CH2:3][F:1]
bonds: broken F1-C2, C3-O4; formed F1-C3
barrier: 75.3 ± 0.6 kcal/mol

reactant: F[CH:1]1[CH2:2]NC2(CC2)C[O:3]1
product: F/[CH:1]=[CH:2]\NC1(C[OH:3])CC1
bonds: broken C1-O3, C2-H4; formed O3-H4
barrier: 83.0 ± 0.6 kcal/mol

reactant: FC1C[NH:1][C:2]2(CO1)C[CH2:3]2
product: FC1C[N:1]=[C:2](C[CH3:3])CO1
bonds: broken N1-H4, C2-C3; formed C3-H4
barrier: 83.5 ± 0.6 kcal/mol

reactant: FC1C[NH:1]C2(CO1)[CH2:2][CH2:3]2
product: F[C@@H]1C[N:1]2[C@]([CH3:2])(CO1)[CH2:3]2
bonds: broken N1-H4, C2-C3; formed N1-C3, C2-H4
barrier: 93.5 ± 2.1 kcal/mol

reactant: FC1C[NH:1][C:2]2(CC2)[CH2:3]O1
product: FC(C[N:1]=[C:2]1CC1)O[CH3:3]
bonds: broken N1-H4, C2-C3; formed C3-H4
barrier: 116.7 ± 0.7 kcal/mol

reactant: C[C@@:1]1(C=[S:2])[C@H](F)[C@@H:3]1[SH:4]
product: C/[C:1](=C\[SH:2])C(F)[CH:3]=[S:4]
bonds: broken C1-C3, S4-H5; formed S2-H5
barrier: 28.1 ± 0.6 kcal/mol

reactant: C[C@@:1]1([CH:2]=S)[C@H](F)[C@@H:3]1S
product: C[C:1](C(F)[CH2:3]S)=[C:2]=S
bonds: broken C1-C3, C2-H4; formed C3-H4
barrier: 35.6 ± 2.1 kcal/mol

reactant: C[C@:1]1(C=S)[C@@H](F)[C@H:2]1[SH:3]
product: C[C@H:1](C=S)[C@@H](F)[CH:2]=[S:3]
bonds: broken C1-C2, S3-H4; formed C1-H4
barrier: 40.8 ± 2.1 kcal/mol

reactant: C[C@@]1([CH:1]=[S:2])[C@H](F)[C@@H]1[SH:3]
product: C[C@@]12[C@H](F)[C@@H]1[S:3][S:2][CH2:1]2
bonds: broken S3-H4; formed C1-H4, S2-S3
barrier: 46.0 ± 2.1 kcal/mol